Calculated relative energies of isomers, kcal/mol (gas phase, electronic energies; best shapes found; from a machine-learned potential)

| isomer | energy |
|---|---|
| CNCOC12C=C1C=NS2 | 0.0 |
| CCNOC12C=C1C=NS2 | 26.9 ± 0.7 |
| CC[N-]OC12CC1=CN=[S+]2 | 53.4 ± 2.2 |

| isomer | energy |
|---|---|
| N#CC1(N)CC(O)=COC1=S | 0.0 |
| NN=C=C1CC(O)=COC1=S | 36.8 ± 0.8 |
| NN=C=C(C=S)/C=C(/O)C=O | 38.6 ± 0.8 |
| CC(=C=NN)C(=S)OC=C=O | 53.9 ± 0.8 |
| N/N=C\C1=C([S-])[O+]=CC(=O)C1 | 54.5 ± 2.1 |

| isomer | energy |
|---|---|
| N#C/C(S)=C\F | 0.0 |
| N#CC(=S)CF | 2.2 ± 0.4 |
| N#CC1(F)CS1 | 2.2 ± 0.4 |
| C=C(C#N)SF | 11.0 ± 0.4 |

| isomer | energy |
|---|---|
| O=C/C=C1\C=CCCO1 | 0.0 |
| O=C[C@H]1C2=CCCO[C@@H]21 | 43.5 ± 0.4 |
| O=CCC1=C=CCCO1 | 46.9 ± 0.4 |

| isomer | energy |
|---|---|
| CC(=N)C1=C(C)SC[SiH]1C=N | 0.0 |
| CC(=N)C1=C(C)S[C@H]2[C@H](N)[Si@@H]12 | 20.4 ± 0.8 |
| CC(=N)C1=[Si-]C(N)C[S+]=C1C | 32.8 ± 0.8 |

| isomer | energy |
|---|---|
| CC1=CC(C)(Cl)CO1 | 0.0 |
| C=C1CC(C)(Cl)CO1 | 3.8 ± 0.6 |
| C=C=CC(C)(Cl)CO | 29.1 ± 0.6 |